[R]CS(=O)(=O)O ([1,3] hydrogen shift): calculated barriers for 25 substituents R (gas phase, electronic energies; closed-shell steps only; lowest routes found; ±0.6 kcal/mol)

R = propynyl: CC#CCS(=O)(=O)O → CC#CC=S(=O)(O)O

barrier, reaction energy (kcal/mol)
R = methylsulfonyl, 61, 38
R = silyl, 64, 41
R = dimethylphosphino, 64, 43
R = difluoromethyl, 65, 44
R = methylthio, 65, 46
R = propynyl, 66, 45
R = mercapto, 66, 47
R = trifluoromethyl, 66, 46
R = fluoromethyl, 68, 46
R = acetyl, 68, 44
R = chloromethyl, 68, 44
R = acetamido, 68, 47
R = cyanomethyl, 69, 50
R = bromo, 69, 51
R = 4-chlorophenyl, 69, 47
R = chloro, 69, 51
R = cyclopropyl, 70, 51
R = phenyl, 71, 48
R = isopropyl, 71, 51
R = ethyl, 71, 51
R = cyclobutyl, 72, 50
R = carboxymethyl, 73, 49
R = methyl, 73, 52
R = propargyl, 74, 51
R = benzyl, 76, 53